Lowest calculated barriers found (gas phase, no zero-point energy; reactants and products apart; closed-shell steps only)

CC1=C[C@@H](C)N[C@H]2C(=O)[C@@]12C
* CC1=C(C)[C@H]2C(=O)[C@@H]1N[C@@H]2C, reaction energy -28 ± 1 kcal/mol, activation energy 22 ± 1 kcal/mol

CCO.CSC(=O)CC1CC1
* CS[C@@](O)(CC1CC1)[C@@H](C)O, reaction energy -7 ± 1 kcal/mol, activation energy 80 ± 1 kcal/mol

C[C@@H](C(=O)Cl)[C@H]1CO1
* C/C=C/COC(=O)Cl, reaction energy -16 ± 1 kcal/mol, activation energy 55 ± 1 kcal/mol
* C/C(=C\CO)C(=O)Cl, reaction energy -12 ± 1 kcal/mol, activation energy 57 ± 1 kcal/mol
* CC(=O)C(C)C(=O)Cl, reaction energy -27 ± 1 kcal/mol, activation energy 61 ± 2 kcal/mol
* CC(CC=O)C(=O)Cl, reaction energy -24 ± 1 kcal/mol, activation energy 64 ± 2 kcal/mol
* C/C(=C(/O)Cl)C1CO1, reaction energy 14 ± 1 kcal/mol, activation energy 77 ± 1 kcal/mol
* C[C@@H](Cl)[C@H]1CO1.[C-]#[O+], reaction energy 10 ± 1 kcal/mol, activation energy 80 ± 1 kcal/mol